Calculated reactions and barriers (electronic energies, gas phase; relative to the pair in contact; products in contact; from a machine-learned potential, ±0.8 kcal/mol)

reactant: NC=[CH2:1].[OH-:2]
product: NC=[CH-:1].[OH2:2]
bonds: broken C1-H3; formed H3-O2
barrier: 7 kcal/mol
reaction energy: 6 kcal/mol

reactant: C=Cc1ccc(C#N)c[cH:1]1.[OH-:2]
product: C=Cc1ccc(C#N)c[c-:1]1.[OH2:2]
bonds: broken C1-H3; formed H3-O2
barrier: 6 kcal/mol
reaction energy: 3 kcal/mol

reactant: N#Cc1ccc(C=[CH2:1])cc1.[OH-:2]
product: N#Cc1ccc(C=[CH-:1])cc1.[OH2:2]
bonds: broken C1-H3; formed H3-O2
barrier: 12 kcal/mol
reaction energy: 8 kcal/mol